Lowest calculated barriers found (gas phase, no zero-point energy; reactants and products apart)

Start: CO.O=C(CF)OP(=O)(O)O

| product | barrier (kcal/mol) | reaction energy (kcal/mol) |
|---|---|---|
| COC(=O)CF.O=P(O)(O)O | 11.2 ± 0.8 | -9.7 ± 0.8 |
| COC(O)(CF)OP(=O)(O)O | 32.5 ± 0.8 | -7.4 ± 0.8 |


Start: C#CC1(C(C)=O)C=C1

| product | barrier (kcal/mol) | reaction energy (kcal/mol) |
|---|---|---|
| CC(=O)C1=C=CC=C1 | 44.9 ± 2.0 | 1.1 ± 2.0 |